Calculated reaction energies (electronic energies, gas phase; relative to separate molecules; closed-shell steps only; ±0.03 eV)

Reactant: C=COCC.FCC1(Cl)CC1
Product: CCO[C@@H]1CC[C@](Cl)(CF)C1
Reaction energy: -2.05 eV

Reactant: C=COCC.FCC1(Cl)CC1
Product: CCOCCC(F)C1(Cl)CC1
Reaction energy: -0.98 eV